Lowest calculated barriers found (electronic energies, gas phase; products apart; ±0.6 kcal/mol)

**C=C(O)OC#CC(O)P**

| product | barrier (kcal/mol) | reaction energy (kcal/mol) |
|---|---|---|
| C=C=O.O=C=CC(O)P | 25.5 | -22.2 |
| C=C=O.OC#CC(O)P | 49.4 | 8.2 |
| C#CO.O=C=CC(O)P | 50.6 | 11.4 |
| C=C(O)OC#CC=P.O | 52.2 | 4.9 |
| CC(=O)OC#CC(O)P | 52.6 | -25.2 |